Loss of hydrogen cyanide: 6 computed examples (gas phase, electronic energies; products apart; closed-shell steps only; ±0.6 kcal/mol)

barrier, reaction energy in kcal/mol
C=NOC(=O)C(=O)Br | C#N.O=C(O)C(=O)Br | 33.7 | -32.8
N=CS/C(CN)=C(/Br)CN | C#N.NCC(=S)C(Br)CN | 34.0 | 6.9
C=CC(N=C)C(C)C | C#N.C/C=C/C(C)C | 43.6 | 0.2
C=NC(C=O)N=C=S | C#N.O=C/C=N\C=S | 53.8 | 23.3
CCN(/C(S)=N/C=N)C(N)Br | C#N.CCN(C(=N)S)C(N)Br | 65.3 | 8.6
CCC/N=C(/Cl)C#N | C#N.CC/C=N\[C]Cl | 67.0 | 51.3